[1,4] hydrogen shift: 12 computed examples (electronic energies, gas phase; closed-shell steps only; from a machine-learned potential)

barrier in kcal/mol
N=C/C(S)=C/O | [NH2+]=C/C([S-])=C/O | 8.1 ± 0.4
BNSC(=N)C(=C)O | [BH2-]=NSC(=[NH2+])C(=C)O | 20.4 ± 0.6
OC/C(Br)=C(\O)SS | OCC(Br)C(O)=S=S | 35.1 ± 0.6
CCN/C(CO)=C(/C)[SiH3] | CC/[NH+]=C(\C[O-])C(C)[SiH3] | 44.5 ± 0.6
CC/C=C(\C#CC=N)NS | CCC/C(C#CC=N)=[NH+]/[S-] | 50.1 ± 0.7
C=C=C=NCCl | C=C[C]/N=C\Cl | 54.0 ± 0.5
C=CSCCSC | C/C=[S+]\[CH-]CSC | 56.8 ± 0.5
OCOC1=CC1 | O/C=[O+]/[C-]1CC1 | 60.9 ± 0.3
CC(=O)OC=C=S | C=C([O-])OCC#[S+] | 65.3 ± 2.1
CC(=C=N)/N=C(\C)CN | C=C(C#[NH+])[N-]C(C)CN | 71.6 ± 0.6
C=C1NCCC1S | CC1=[NH+][CH-]CC1S | 80.0 ± 0.5
CC1C(=O)SCN1C | CC1C(O)=[S+][CH-]N1C | 88.7 ± 0.6